Partners for O=C(Cl)CCCl: lowest computed barriers found (gas phase, no zero-point energy; reactants and products apart; ±0.6 kcal/mol)

| partner | products | barrier (kcal/mol) | reaction energy (kcal/mol) |
|---|---|---|---|
| dimethylborane | CB(C)OC(Cl)CCCl | 9.7 | -49.2 |
| formic acid | O=COC(O)(Cl)CCCl | 14.8 | -2.5 |
| hydroxylamine | Cl.NOC(=O)CCCl | 21.4 | -11.6 |
| cyclopentadiene | ClCC[C@@]1(Cl)O[C@H]2C=C[C@@H]1C2 | 23.9 | -4.5 |
| boron trifluoride | FB(F)Cl.O=C(F)CCCl | 24.5 | 12.0 |
| methyl vinyl ether | COC(C)O/C(Cl)=C\CCl | 32.6 | -2.0 |
| furan | O=C(CCCl)[C@@H]1C=C[C@H](Cl)O1 | 34.8 | -2.5 |
| ethanol | CCOC(O)(Cl)CCCl | 35.1 | -8.4 |
| hydrogen chloride | OC(Cl)(Cl)CCCl | 36.0 | 0.0 |
| phosphine | OC(P)(Cl)CCCl | 43.3 | -5.5 |